Computed reactant, transition state and product (electronic energies, gas phase; ±0.03 eV)

CC/C(SCO)=C(\N)O → CC/C(SCO)=C(\[NH3+])[O-] ([1,3] hydrogen shift)

20
reactant, positions in Å
C 0.966 -2.167 1.287
C -0.246 -1.436 0.715
C 0.120 -0.137 0.048
S 0.916 -0.255 -1.526
C -0.350 0.413 -2.645
O -0.275 1.796 -2.852
C -0.059 1.055 0.642
N -0.438 1.280 1.967
O 0.147 2.226 -0.031
H 1.700 -2.352 0.503
H 1.450 -1.572 2.061
H 0.681 -3.127 1.717
H -0.983 -1.263 1.503
H -0.733 -2.072 -0.025
H -1.320 0.105 -2.247
H -0.185 -0.065 -3.608
H -0.170 2.206 -1.988
H -0.520 0.437 2.512
H -1.272 1.845 2.050
H 0.467 2.876 0.604

20
transition state, 1.54 eV above the reactant
C 1.010 -2.268 1.162
C -0.245 -1.479 0.800
C 0.053 -0.239 0.003
S 0.828 -0.496 -1.565
C -0.058 0.681 -2.648
O 0.486 1.957 -2.709
C -0.200 1.000 0.443
N -0.842 1.347 1.745
O -0.035 2.219 -0.035
H 1.549 -2.563 0.262
H 1.684 -1.666 1.771
H 0.757 -3.171 1.715
H -0.781 -1.212 1.714
H -0.914 -2.118 0.219
H -1.098 0.679 -2.316
H 0.008 0.244 -3.641
H 0.414 2.322 -1.813
H -0.313 1.088 2.570
H -1.809 1.061 1.837
H -0.601 2.408 1.174

20
product, +0.86 eV relative to the reactant
C 0.907 -2.164 1.249
C -0.289 -1.348 0.761
C 0.110 -0.147 -0.053
S 0.875 -0.481 -1.613
C -0.126 0.533 -2.752
O 0.313 1.846 -2.904
C -0.002 1.152 0.314
N -0.667 1.330 1.803
O 0.217 2.274 -0.150
H 1.511 -2.484 0.402
H 1.545 -1.567 1.901
H 0.586 -3.052 1.793
H -0.902 -1.065 1.624
H -0.925 -1.988 0.146
H -1.157 0.470 -2.391
H -0.051 0.047 -3.722
H 0.347 2.230 -2.012
H -0.123 0.881 2.531
H -1.622 0.991 1.843
H -0.651 2.339 1.919

Bond lengths, start to saddle to product (Å; atoms in order): O9–H20 0.96, 1.35, 2.24; N8–H20 2.29, 1.23, 1.02


BOC(=C=N)C1C=CC1 → BOC(=C=N)/C=C/C=C (ring opening)

17
reactant, positions in Å
B 0.137 0.273 -2.806
O -0.477 -0.432 -1.833
C 0.089 -0.630 -0.578
C 1.358 -0.951 -0.449
N 2.490 -1.422 -0.321
C -0.837 -0.437 0.566
C -0.242 -0.574 1.952
C -0.508 0.693 2.298
C -1.140 1.051 0.970
H -0.430 0.330 -3.847
H 1.188 0.798 -2.591
H 3.218 -0.716 -0.222
H -1.743 -1.022 0.394
H 0.222 -1.410 2.455
H -0.351 1.263 3.202
H -0.603 1.787 0.371
H -2.198 1.310 1.003

17
transition state, 1.24 eV above the reactant
B -0.058 -0.421 -3.002
O -0.504 -0.940 -1.839
C 0.140 -0.710 -0.628
C 1.463 -0.811 -0.553
N 2.654 -1.068 -0.428
C -0.683 -0.352 0.501
C -0.250 -0.488 1.867
C -0.724 0.631 2.485
C -1.016 1.549 1.425
H -0.677 -0.703 -3.975
H 0.909 0.279 -3.009
H 3.289 -0.297 -0.625
H -1.743 -0.356 0.297
H 0.360 -1.295 2.252
H -0.926 0.787 3.537
H -0.197 1.883 0.805
H -1.866 2.224 1.453

17
product, -0.43 eV relative to the reactant
B 0.315 -1.237 -3.104
O -0.295 -1.188 -1.900
C 0.352 -0.754 -0.746
C 1.627 -1.037 -0.547
N 2.755 -1.430 -0.260
C -0.473 0.004 0.179
C -0.239 0.125 1.496
C -1.047 0.953 2.389
C -1.679 2.075 2.028
H -0.333 -1.665 -4.002
H 1.441 -0.858 -3.220
H 3.512 -0.835 -0.597
H -1.338 0.481 -0.268
H 0.575 -0.438 1.939
H -1.122 0.618 3.416
H -1.586 2.479 1.030
H -2.293 2.618 2.731

Changing bonds at start, saddle and product (Å; atoms numbered as listed): C6–C9 1.57, 2.14, 3.03


C[C@H]1C=C[C@@H](N)CS1 → C/C=C/CC(N)C=S

19
reactant, positions in Å
C 0.667 -0.057 -2.803
C 0.111 -0.253 -1.403
C 1.178 -0.406 -0.364
C 0.869 -0.404 0.933
C -0.549 -0.171 1.360
N -0.632 -0.104 2.817
C -1.020 1.165 0.780
S -0.986 1.177 -1.034
H 1.317 0.816 -2.835
H -0.131 0.082 -3.528
H 1.245 -0.935 -3.095
H -0.528 -1.138 -1.391
H 2.203 -0.510 -0.698
H 1.626 -0.494 1.701
H -1.186 -0.957 0.931
H -0.287 -0.965 3.221
H -1.596 -0.011 3.107
H -2.051 1.360 1.078
H -0.384 1.956 1.171

19
transition state, 2.71 eV above the reactant
C 1.123 -0.311 -2.782
C 0.549 -0.388 -1.406
C 1.212 0.021 -0.295
C 0.597 0.119 0.986
C -0.816 -0.313 1.254
N -1.049 -0.502 2.674
C -1.258 1.071 0.774
S -1.820 1.313 -0.809
H 2.076 0.215 -2.789
H 0.434 0.207 -3.446
H 1.273 -1.312 -3.189
H -0.408 -0.878 -1.309
H 2.195 0.467 -0.403
H 1.192 0.340 1.865
H -1.180 -1.108 0.603
H -0.608 -1.356 2.993
H -2.040 -0.601 2.849
H -1.570 1.719 1.591
H -0.033 1.453 0.787

19
product, +0.72 eV relative to the reactant
C 1.333 -0.212 -2.751
C 0.647 -0.256 -1.422
C 1.220 0.119 -0.278
C 0.603 0.095 1.088
C -0.895 -0.182 1.153
N -1.282 -0.234 2.565
C -1.676 0.961 0.564
S -2.865 0.825 -0.516
H 2.342 0.186 -2.657
H 0.780 0.415 -3.453
H 1.397 -1.206 -3.193
H -0.378 -0.610 -1.421
H 2.246 0.473 -0.312
H 1.111 -0.663 1.694
H -1.139 -1.095 0.605
H -0.709 -0.909 3.058
H -2.245 -0.532 2.655
H -1.408 1.933 0.975
H 0.789 1.046 1.595

Changing bonds at start, saddle and product (Å; atoms numbered as listed): C2–S8 1.84, 2.98, 3.79; C7–H19 1.09, 1.28, 2.67; C4–H19 2.68, 1.49, 1.09